Easiest reactions found, calculated (electronic energies, gas phase; reactants and products apart; closed-shell steps only; from a machine-learned potential)

C=NC1=CNC1(C)Cl
  C=N/C(C=N)=C(\C)Cl   ΔE -14 ± 1 kcal/mol, barrier 36 ± 1 kcal/mol
  C=N/C(C=N)=C(/C)Cl   ΔE -13 ± 1 kcal/mol, barrier 37 ± 1 kcal/mol
  C=NC1=C(C)N=C1.Cl   ΔE +41 ± 1 kcal/mol, barrier 47 ± 1 kcal/mol
  C[C@@]1(Cl)N[C@H]2CN=C21   ΔE +30 ± 1 kcal/mol, barrier 52 ± 1 kcal/mol
  C=C(Cl)NC=C=NC   ΔE +5 ± 1 kcal/mol, barrier 60 ± 1 kcal/mol


CCCN(C)CC(N)N(C)N
  CCC[NH+](C)C[C-](N)N(C)N   ΔE +65 ± 1 kcal/mol, barrier 69 ± 1 kcal/mol


CCC(N)(C#N)C(C)=O
  CC[C@@]1(C#N)N[C@@]1(C)O   ΔE +17 ± 1 kcal/mol, barrier 60 ± 1 kcal/mol
  C=C(O)C(N)(C#N)CC   ΔE +9 ± 1 kcal/mol, barrier 72 ± 1 kcal/mol
  C=C=O.CCC(N)=C=N   ΔE +55 ± 1 kcal/mol, barrier 76 ± 1 kcal/mol
  CC(=O)C1(N)[C]NCC1   ΔE +35 ± 1 kcal/mol, barrier 91 ± 1 kcal/mol


CCN(S)C#N.CCc1csoso1
  CC[C@@H]1OSOS[C@H]1SN(C#N)CC   ΔE -21 ± 1 kcal/mol, barrier 36 ± 2 kcal/mol
  CCN(S)C(=N)C(C)c1csoso1   ΔE -20 ± 1 kcal/mol, barrier 83 ± 1 kcal/mol


CC1=C(C(C)S)CCCC1
  C=C1CCCC/C1=C\C.S   ΔE +20 ± 1 kcal/mol, barrier 49 ± 1 kcal/mol
  C[C@@H]1CCCC[C@@]12S[C@H]2C   ΔE -2 ± 1 kcal/mol, barrier 55 ± 1 kcal/mol
  C=CC1=C(C)CCCC1.S   ΔE +18 ± 1 kcal/mol, barrier 59 ± 2 kcal/mol
  C/C=C1\CCCC=C1C.S   ΔE +15 ± 1 kcal/mol, barrier 59 ± 1 kcal/mol
  CC1=CCCCC1.CC=S   ΔE +22 ± 1 kcal/mol, barrier 75 ± 1 kcal/mol
  C.C=C1CCCC/C1=C\S   ΔE +18 ± 1 kcal/mol, barrier 77 ± 2 kcal/mol
  C[C@]1(S)[C@H]2CCCC[C@]21C   ΔE +11 ± 1 kcal/mol, barrier 79 ± 1 kcal/mol


CC(C)=NC(=C=O)C=S
  CC(C)=NC1=CSC1=O   ΔE -6 ± 1 kcal/mol, barrier 2 ± 1 kcal/mol
  CC1(C)N=C(C=S)C1=O   ΔE +4 ± 1 kcal/mol, barrier 36 ± 1 kcal/mol
  C=C(C)/N=C(\C=O)C=S   ΔE +10 ± 1 kcal/mol, barrier 38 ± 1 kcal/mol
  CC(C)[N-]C(=C=O)C#[S+]   ΔE +42 ± 1 kcal/mol, barrier 62 ± 1 kcal/mol


C[C@@H](O)C1=C(CO)O[Si@@H](C)C1
  C/C=C(\C[SiH](C)O)C(=O)CO   ΔE -11 ± 1 kcal/mol, barrier 67 ± 1 kcal/mol
  C[C@@H](O)[C@@H]1C[Si@H](C)O[C@]12CO2   ΔE +11 ± 1 kcal/mol, barrier 69 ± 1 kcal/mol
  C=CC1=C(CO)O[SiH](C)C1.O   ΔE +11 ± 1 kcal/mol, barrier 71 ± 1 kcal/mol
  CC=O.C[SiH]1CC=C(CO)O1   ΔE +16 ± 1 kcal/mol, barrier 75 ± 1 kcal/mol
  C[C@H]1O[C@]12C[Si@H](C)O[C@@H]2CO   ΔE +13 ± 1 kcal/mol, barrier 81 ± 1 kcal/mol
  C[C@H]1[OH+][Si@](C)([O-])C/C1=C/CO   ΔE +4 ± 1 kcal/mol, barrier 87 ± 1 kcal/mol
  C.C[SiH]1CC(C=O)=C(CO)O1   ΔE +7 ± 1 kcal/mol, barrier 89 ± 1 kcal/mol


CC[SiH](CC)SC(O)(F)S
  CC[SiH](O)CC.FC(=S)S   ΔE +1 ± 1 kcal/mol, barrier 28 ± 1 kcal/mol
  CC[SiH](CC)SC(=O)S.F   ΔE -8 ± 1 kcal/mol, barrier 34 ± 1 kcal/mol
  CC[SiH](CC)SC(O)=S.F   ΔE -2 ± 1 kcal/mol, barrier 37 ± 1 kcal/mol
  CC[SiH](S)CC.OC(F)=S   ΔE +5 ± 1 kcal/mol, barrier 39 ± 1 kcal/mol
  CC[SiH](CC)SC(=O)F.S   ΔE -6 ± 1 kcal/mol, barrier 41 ± 1 kcal/mol
  CC[SiH](S)CC.O=C(F)S   ΔE -4 ± 1 kcal/mol, barrier 41 ± 1 kcal/mol
  CC[SiH](CC)SC(F)=S.O   ΔE +7 ± 1 kcal/mol, barrier 44 ± 1 kcal/mol